Reactions found by calculation (electronic energies, gas phase; ±3 kJ/mol)

C=C[C:1]1(O)C=CC=C(F)[S:2]1 → C=C/[C:1](O)=C\C=C/C(F)=[S:2] (ring opening): broken C1–S2; energy change 9 kJ/mol, barrier 84 kJ/mol

O[C:2]1(C=[CH2:1])C=C[CH:3]=C(F)[S:4]1 → O[C:2]1=C[CH2:1][CH:3](C(F)=[S:4])C=C1 ([3,3] sigmatropic shift): broken C2–S4; formed C1–C3; energy change -39 kJ/mol, barrier 152 kJ/mol

OC1([CH:2]=[CH2:1])S[C:4](F)=CC=[CH:3]1 → O[C@@]12S[C@@:4]3(F)C=C[C@@H:3]1[C@@H:2]2[CH2:1]3 (rearrangement): formed C1–C4, C2–C3; energy change -32 kJ/mol, barrier 152 kJ/mol

FC1=CC=CC([CH:2]=[CH2:1])([OH:3])S1 → FC1=CC=C[C@@]2(S1)[C@@H:2]([CH3:1])[O:3]2 (rearrangement): broken O3–H4; formed C1–H4, C2–O3; energy change 33 kJ/mol, barrier 299 kJ/mol